Easiest reactions found, calculated (electronic energies, gas phase; reactants and products apart; closed-shell steps only)

product, barrier, reaction energy (kJ/mol)

**[SiH3]P1CC2(CC=NC2)C1**
[SiH3]P1CC2(C[C]NC2)C1	327 ± 3	140 ± 3
CP([SiH3])CC1=CC=NC1	372 ± 3	-27 ± 3


**C[C@](CCl)(N=S)[C@H](F)C=N**
C/C(CCl)=N\SN/C=C\F	113 ± 9	-53 ± 9
CC1(CCl)C(F)C=N[NH+]1[S-]	134 ± 9	23 ± 9
C/C(CCl)=N\S.N=C=CF	264 ± 9	84 ± 9
CC(C=C=N)(CCl)N=S.F	334 ± 9	69 ± 9


**N=CC[SiH2]O.N[C@]12C[C@H]1P2**
N[C@]12C[C@H]1P2NCC[SiH2]O	203 ± 3	-88 ± 3
N[C@@H]1C[C@H]1P/N=C/C[SiH2]O	221 ± 3	-145 ± 3